Computed reactions and their energies (gas phase, electronic energies; products apart; closed-shell steps only; from a machine-learned potential, ±0.6 kcal/mol)

CC[C:1](CN)([SH:2])[O:3]N>>CC[C:1](CN)=[S:2].N[OH:3]
broken C1–O3, S2–H4; formed O3–H4
energy change 14.5 kcal/mol

C[CH2:1][C:2](S)([CH2:3]N)[O:4][NH2:5]>>C[CH:1]([C:2](S)=[O:4])[CH2:3]N.[NH3:5]
broken C1–H6, C2–C3, O4–N5; formed C1–C3, N5–H6
energy change -39.4 kcal/mol

C[CH2:1][C:2](CN)(ON)[SH:3]>>C[CH3:1].NC[C:2](ON)=[S:3]
broken C1–C2, S3–H4; formed C1–H4
energy change 9.2 kcal/mol

C#COC(=[CH2:1])[CH2:2][S:3][PH2:4]>>C#COC([CH3:1])=[CH2:2].[S:3]=[PH:4]
broken C2–S3, P4–H5; formed C1–H5
energy change 14.1 kcal/mol

C=C(CS[PH2:2])OC#[CH:1]>>C=C1CS[PH:2][CH2:1][C]O1
broken P2–H3; formed C1–P2, C1–H3
energy change 2.5 kcal/mol

PSC[C:3]([O:2]C#[CH:1])=[CH2:4]>>C(=[CH2:1])=[O:2].PSC[C:3]#[CH:4]
broken O2–C3, C4–H5; formed C1–H5
energy change -0.7 kcal/mol

C=[C:3]([O:2]C#[CH:1])[CH2:4]SP>>C(=[CH2:1])=[O:2].C=[C:3]=[CH:4]SP
broken O2–C3, C4–H5; formed C1–H5
energy change -2.5 kcal/mol